Calculated reactions, lowest barriers found (gas phase, electronic energies; reactants and products apart; closed-shell steps only; machine-learned potential)

{"reactant": "CS(=O)(=O)/C=C/O.O", "reactions_kcal_mol": [{"product": "CS(=O)(O)=CC(O)O", "barrier": 32.3, "reaction_energy": 26.1, "error": 0.6, "type": "addition"}, {"product": "CS(=O)(=O)C(O)CO", "barrier": 71.5, "reaction_energy": -10.6, "error": 0.6, "type": "addition"}]}

{"reactant": "C=C(Cl)C(CC)NC", "reactions_kcal_mol": [{"product": "C=C=C(CC)NC.Cl", "barrier": 71.7, "reaction_energy": 28.4, "error": 0.6, "type": "loss of hydrogen chloride"}, {"product": "C=CCl.CC/C=N\\C", "barrier": 81.7, "reaction_energy": 24.6, "error": 0.6}, {"product": "CN[C@@H]1CCC[C@@H]1Cl", "barrier": 114.1, "reaction_energy": -15.2, "error": 0.6}]}

{"reactant": "CCC/C(O)=C\\OC", "reactions_kcal_mol": [{"product": "CCCC(=O)COC", "barrier": 57.2, "reaction_energy": -11.4, "error": 0.3, "type": "[1,3] hydrogen shift"}, {"product": "C=C.C=C(O)COC", "barrier": 60.9, "reaction_energy": 23.7, "error": 0.3, "type": "loss of ethylene"}, {"product": "CCCC(C)(O)C=O", "barrier": 75.5, "reaction_energy": -22.4, "error": 2.0, "type": "[1,3] shift of a group"}, {"product": "CCC=C=COC.O", "barrier": 86.3, "reaction_energy": 24.9, "error": 0.3, "type": "loss of water"}, {"product": "CCC.COC=C=O", "barrier": 91.9, "reaction_energy": 27.1, "error": 0.3}, {"product": "COCC1(O)CCC1", "barrier": 102.9, "reaction_energy": 1.7, "error": 0.3}]}

{"reactant": "O/C=C\\c1ccco1.O=[O+][O-]", "reactions_kcal_mol": [{"product": "O[C@@H]1OOO[C@@H]1c1ccco1", "barrier": 4.1, "reaction_energy": -51.9, "error": 0.6, "type": "[3+2] cycloaddition"}]}

{"reactant": "C[C@@]1(ON)C[C@@]1(O)[C@@H](N)P", "reactions_kcal_mol": [{"product": "CC(C)(ON)/C(O)=C(/N)P", "barrier": 71.4, "reaction_energy": -17.1, "error": 2.1}, {"product": "C[C@@]1(ON)C=C1[C@@H](N)P.O", "barrier": 75.8, "reaction_energy": 32.9, "error": 0.7, "type": "loss of water"}, {"product": "CC1(ON)CC1=O.NCP", "barrier": 102.0, "reaction_energy": 31.1, "error": 0.7}]}

{"reactant": "CS.O/C=C/c1cccs1", "reactions_kcal_mol": [{"product": "CSC1(/C=C/O)C=CCS1", "barrier": 40.5, "reaction_energy": 2.1, "error": 0.7, "type": "addition"}, {"product": "CSC1C=C(/C=C/O)SC1", "barrier": 43.1, "reaction_energy": -5.0, "error": 2.1, "type": "addition"}, {"product": "CSC(CO)c1cccs1", "barrier": 43.5, "reaction_energy": -18.6, "error": 2.1, "type": "addition"}, {"product": "CS[C@@H]1C=C[C@@H](/C=C/O)S1", "barrier": 46.8, "reaction_energy": 3.5, "error": 0.7, "type": "addition"}]}